Calculated reactions and barriers (gas phase, electronic energies; closed-shell steps only; ±0.019 eV)

reactant: CC(C)C(C)C(=C=C=[CH2:1])[CH3:2]
product: CC(C)C(C)C(C#C[CH3:1])=[CH2:2]
bonds: broken C2-H3; formed C1-H3
barrier: 2.71 eV
reaction energy: -0.47 eV

reactant: CC(=C=[C:2]=[CH2:1])C(C)[CH:3](C)C
product: CC1=C=[CH:2][CH2:1][C:3](C)(C)C1C
bonds: broken C3-H4; formed C1-C3, C2-H4
barrier: 5.31 eV
reaction energy: 0.02 eV